Computed activation energies (gas phase, electronic energies; relative to separate molecules; closed-shell steps only)

From C/C=C/CCCl.CC(O)(S)CO
  CC[C@H](CCCl)S[C@](C)(O)CO   barrier 195 ± 4 kJ/mol

From N=c1oocc1Br.O=C1C=NP1
  N=C1OOC[C@]1(Br)[C@@H]1N=PC1=O   barrier 119 ± 4 kJ/mol

From C/C=C/OPO.Nc1conn1
  C/C=C/O[P-]O.NC1=[N+]=NOC1   barrier 167 ± 9 kJ/mol
  C[C@H](COPO)[C@H]1ON=NC1=N   barrier 171 ± 4 kJ/mol
  NC1=NNOC1C/C=C/OPO   barrier 279 ± 4 kJ/mol

From O=C=C1N[C@H]1N1OCC[C@@H]1F
  O=C1[C@H]2[C@H](N3OCC[C@@H]3F)N12   barrier 221 ± 3 kJ/mol
  O=C=C/N=C\N1OCCC1F   barrier 230 ± 3 kJ/mol
  [O-]/C=C1\NC1[N+]1=C(F)CCO1   barrier 244 ± 3 kJ/mol
  O=CC1=N[C@H]1N1OCC[C@@H]1F   barrier 384 ± 9 kJ/mol

From C[C@](F)(CO)[C@H](S)C=S
  CC(F)(CO)C(=S)CS   barrier 145 ± 3 kJ/mol
  C[C@](F)(CO)[C@@H]1S[C@@H]1S   barrier 152 ± 3 kJ/mol
  C[C@@](S)(CO)[C@@H](F)C=S   barrier 203 ± 3 kJ/mol
  C/C(CO)=C(/S)C=S.F   barrier 223 ± 3 kJ/mol
  C/C(=C/O)C(S)C=S.F   barrier 259 ± 3 kJ/mol
  CC(F)(CS)COC=S   barrier 378 ± 3 kJ/mol

From CCC(=O)[SiH](C)N=C=NC
  C/C=C1\OC(NC)=N[SiH]1C   barrier 216 ± 3 kJ/mol
  C/C=C1\O/C(=N\C)N[SiH]1C   barrier 265 ± 3 kJ/mol
  C/C=C(\O)[SiH](C)N=C=NC   barrier 300 ± 3 kJ/mol
  C=NC1=N[Si@H](C)[C@H](CC)O1   barrier 327 ± 3 kJ/mol

From NCC1CCN1Cl
  Cl.NCC1CC=N1   barrier 238 ± 9 kJ/mol
  Cl.NCC1=NCC1   barrier 241 ± 9 kJ/mol

From CCOC(C)(N)CN=O
  C=NO.CCOC(C)=N   barrier 105 ± 3 kJ/mol
  C/C(N)=C/N=O.CCO   barrier 191 ± 3 kJ/mol
  CC(=N)CN=O.CCO   barrier 233 ± 3 kJ/mol
  CCOC(C)(N)/C=N/O   barrier 250 ± 3 kJ/mol
  C=C.CC(N)(O)CN=O   barrier 303 ± 3 kJ/mol